Isomers, calculated energies in kcal/mol (gas phase, electronic energies; best shapes found; from a machine-learned potential)

isomer,energy
C/C=C/C[B-](Cl)(Br)C=[NH2+],0.0
CCC(Br)CB(Cl)C=N,15.7 ± 0.6
C[C@H](Br)[C@H](C)B(Cl)C=N,16.6 ± 0.6
CC1C(Br)C[B-]1(Cl)C=[NH2+],23.4 ± 0.6

isomer,energy
C=C1C=P1,0.0
C1=CP=C1,10.1 ± 0.3
C1=C2CP12,24.2 ± 0.3
C1=C2C=[PH]12,37.0 ± 0.3

isomer,energy
Oc1ccncc1,0.0
O=C1C=CN=CC1,20.0 ± 0.5
C=C1C=CN=CO1,28.7 ± 0.5
C=C/N=C\C=C=O,44.2 ± 0.5

isomer,energy
N#C[C@]1(N)CCC[C@@H]1C(F)(F)F,0.0
N#CC1(CC(F)(F)F)CCCN1,5.8 ± 0.8
C=CCC(N)(C#N)CC(F)(F)F,19.6 ± 0.8
C=CCN=C=C(N)CC(F)(F)F,48.4 ± 0.8

isomer,energy
N#CC(N)(CF)COc1ccccc1,0.0
N#C[C@]1(CF)CO[C@@]2(C=CC=CC2)N1,21.1 ± 1.0
N#C[C@]1(CF)CO[C@@H]2C=CC=C[C@H]2N1,22.5 ± 1.0

isomer,energy
CC(=O)C(C)(N)C#N,0.0
CC(N)(C#N)CC=O,5.6 ± 0.6
C[C@](N)(C#N)[C@H]1CO1,25.9 ± 0.6

isomer,energy
CC(=O)OCCC(C)(N)C#N,0.0
CC(=O)CC1(N)CCOC1=N,5.0 ± 0.8
CC(=O)CC(N)(C#N)CCO,11.3 ± 0.8
C=C(O)CC(N)(C#N)CCO,25.3 ± 0.8
C[C@]1(O)C[C@@](C#N)(CCO)N1,25.6 ± 0.8

isomer,energy
C[C@H]1CC[C@@](C)(N)[C@@]12SC2=O,0.0
C[C@H]1CC[C@@](C)(N)[C@]12OC2=S,16.2 ± 0.8
CC[C@H](C)[C@]1(C(C)=N)OC1=S,27.6 ± 0.8

isomer,energy
N#CC(N)(F)C[N+](=O)[O-],0.0
N#CC(N)(CF)[N+](=O)[O-],7.0 ± 0.6
N#CC(N)(F)/C=[N+](/[O-])O,18.3 ± 0.6

isomer,energy
C/C=C\CCOC=N,0.0
C=CC1CCOCN1,1.1 ± 0.6
C[C@H]1[C@H]2CCO[C@@H]1N2,8.5 ± 0.6
C[C@H]1[C@H]2C[C@@H]1NCO2,10.9 ± 0.6
C=CC(CCO)N=C,12.2 ± 0.6
C=C/C=N\COCC,15.4 ± 0.6
C=CC(C=C)NCO,16.9 ± 0.6
C1=C/CNCOCC/1,17.6 ± 0.6